Easiest reactions found, calculated (gas phase, no zero-point energy; closed-shell steps only; machine-learned potential)

product, reaction energy, barrier (eV)

Reactions of CC(C)(C)/[NH+]=C/C1CO1
CC(C)C/[NH+]=C/C1CO1	0.24 ± 0.03	2.56 ± 0.03
CC(=O)/C=[NH+]/C(C)(C)C	-0.92 ± 0.03	3.03 ± 0.09
CC(C)(C)[NH2+]/C=C\C=O	-0.67 ± 0.03	3.60 ± 0.09